Reactions found by calculation (electronic energies, gas phase; products apart; closed-shell steps only; ±0.8 kcal/mol)

CC(C)=[C:4]=C(O)[N:3](C)[O:2][CH3:1] → CC(C)=[CH:4]/C(O)=[N:3]\C.[CH2:1]=[O:2] (loss of formaldehyde): broken C1–H5, O2–N3; formed C4–H5; barrier 24 kcal/mol, ΔE -48 kcal/mol

CON(C)C(=C=[C:2](C)[CH3:3])[OH:1] → CON(C)C(C#[C:2]C)=[O:1].[CH4:3] (loss of methane): broken O1–H4, C2–C3; formed C3–H4; barrier 67 kcal/mol, ΔE -1 kcal/mol

CO[N:1](C)[C:2](=C=C(C)C)[OH:3] → CC(C)=C=[C:2]=[O:3].CO[NH:1]C (fragmentation): broken N1–C2, O3–H4; formed N1–H4; barrier 74 kcal/mol, ΔE 14 kcal/mol

CC([C@@H:1]1C(=O)NC(=O)[C@@H:2]1[NH2:4])=[CH2:3] → CC(=[CH:1]C(=O)NC(=O)[CH:2]=[NH:4])[CH3:3] (rearrangement): broken C1–C2, N4–H5; formed C3–H5; barrier 51 kcal/mol, ΔE 17 kcal/mol

CC([C@@H:1]1C(=O)NC(=O)[C@@H]1N)=[CH2:2] → CC(=[C:1]1C(=O)NC(=O)C1N)[CH3:2] ([1,3] hydrogen shift): broken C1–H3; formed C2–H3; barrier 77 kcal/mol, ΔE -6 kcal/mol

C=C(C)[C@@H]1C(=[O:3])[NH:2][C:1](=O)[C@@H]1N → C=C(C)[C@@H]1C(=[NH:2])[O:3][C:1](=O)[C@@H]1N ([1,3] shift of a group): broken C1–N2; formed C1–O3; barrier 86 kcal/mol, ΔE 17 kcal/mol

C=C(C)[C@@H:3]1[C@H](N)C(=O)[NH:1][C:2]1=O → C=C(C)[CH2:3]C(N)C(=O)[N:1]=[C:2]=O (rearrangement): broken N1–H4, C2–C3; formed C3–H4; barrier 111 kcal/mol, ΔE 17 kcal/mol

CO[C@H]1C(=O)[NH:2][C:1](=O)[C@H:3]1c1cccs1 → COC(C(=O)[NH2:2])[C:3](c1cccs1)=[C:1]=O (rearrangement): broken C1–N2, C3–H4; formed N2–H4; barrier 80 kcal/mol, ΔE 26 kcal/mol